Retro-[4+2] cycloaddition: 12 computed examples (electronic energies, gas phase; products apart; closed-shell steps only)

reaction energy, barrier in kJ/mol
- C[SiH2][C@@]1(Cl)C(C)=C=CN[C@@H]1F → C#C/C(C)=C(/Cl)[SiH2]C.N=CF: 31 ± 3, 172 ± 3
- Cc1o[nH]soc1F → CC(=O)C(=O)F.N=S: -121 ± 9, 23 ± 2
- CC(C)[C@@H]1N=CCC[C@H]1C → C=C/N=C/C(C)C.C=CC: 174 ± 3, 269 ± 3
- COC1=CSCCO1 → C=C.COC(=O)C=S: 61 ± 2, 155 ± 2
- CCC1=CCCC(=O)O1 → C=C=O.C=CC(=O)CC: 179 ± 2, 285 ± 2
- C=C1OCON=C1C → C=C=C(C)N=O.C=O: 236 ± 2, 286 ± 2
- COC1C=COC([SiH3])=N1 → C#C.CO/C=N/C(=O)[SiH3]: 154 ± 3, 261 ± 3
- CC1CC(F)=C=CO1 → C#CC(=C)F.CC=O: 25 ± 2, 168 ± 2
- COC1C=COC([SiH3])=N1 → CO/C=C/C=O.N#C[SiH3]: 5 ± 3, 113 ± 3
- CCCC1=C=CCCC1 → C#CC(=C)CCC.C=C: 79 ± 2, 200 ± 2
- C[C@@]12CC=CO[C@@H]1OC2 → C=CC=O.CC1=COC1: 168 ± 2, 229 ± 2
- C[C@@H]1C=C[C@H](F)[C@@H](Cl)[C@@H]1S → C/C=C/C=C/F.S/C=C/Cl: 188 ± 3, 276 ± 3